Calculated reactions, lowest barriers found (gas phase, no zero-point energy; products apart; from a machine-learned potential)

reaction, reaction energy, barrier (kcal/mol)
C[C@H](O)[C@H]1CN[C@@]1(S)CF >> C[C@H](O)[C@H]1C[NH2+][C@@]1([S-])CF  +10.8 ± 0.7  28.2 ± 0.7
C[C@H](O)[C@H]1CN[C@@]1(S)CF >> C=C[C@H]1CN[C@@]1(S)CF.O  +17.9 ± 0.7  71.8 ± 0.7
C[C@H](O)[C@H]1CN[C@@]1(S)CF >> CC(O)CCNC(=S)CF  -21.9 ± 0.7  73.7 ± 0.7
C[C@H](O)[C@H]1CN[C@@]1(S)CF >> CF.C[C@H](O)[C@H]1CNC1=S  +4.7 ± 0.7  81.8 ± 0.7
C[C@H](O)[C@H]1CN[C@@]1(S)CF >> CF.C[C@H](O)[C@H]1CN=C1S  +18.8 ± 0.7  82.2 ± 2.1
C=C=C(C)N(O)C1=C(C)C1 >> CC#CCC1(C)C/C1=N/O  -30.1 ± 0.7  30.4 ± 0.7
C=C=C(C)N(O)C1=C(C)C1 >> C=C[C@]1(C)N(O)[C@@]12CC2=C  -13.0 ± 0.7  50.1 ± 0.7
C=C=C(C)N(O)C1=C(C)C1 >> CC1=C(N2OC(C)=C2C)C1  -9.2 ± 0.7  54.2 ± 0.8
CS/C=C\CSC >> C=CCSC.C=S  +28.4 ± 0.5  46.1 ± 0.5
CS/C=C\CSC >> C.CS/C=C/C=S  +12.3 ± 0.5  70.6 ± 0.5
CS/C=C\CSC >> CSCC1CSC1  -0.8 ± 0.5  95.5 ± 0.5